Calculated reactions, lowest barriers found (gas phase, no zero-point energy; relative to the pair in contact; products in contact; closed-shell steps only; from a machine-learned potential, ±3 kJ/mol)

reaction, barrier, reaction energy (kJ/mol)
C=[N+]([O-])[O-].OB(O)C1=CC1 >> C=C(C=O)B(O)O.C=N[O-]  182  -190
C=[N+]([O-])[O-].OB(O)C1=CC1 >> C=N[O-].OOB(O)C1=CC1  280  167
N.c1ccc(-c2cccc[nH+]2)cc1 >> NC1C=CC=C(c2cccc[nH+]2)C1  279  81
C=[N+]([O-])[O-].CC(Cl)c1ccco1 >> C=Cc1ccco1.C=[N+]([O-])O.[Cl-]  113  -18
C=[N+]([O-])[O-].CC(Cl)c1ccco1 >> C=[N+]([O-])OC1C=CO/C1=C\C.[Cl-]  128  55
C=CC=[N+]([O-])[O-].F >> CC(F)C=[N+]([O-])[O-]  66  9
C=CC=[N+]([O-])[O-].F >> C=C/C=N/[O-].OF  294  241